Loss of carbon dioxide, calculated barrier and reaction energy (gas phase, no zero-point energy; products apart; closed-shell steps only; from a machine-learned potential)

barrier, reaction energy in kcal/mol
O=C(O)/C=C/C(O)F>>C=CC(O)F.O=C=O  73.6 ± 0.6  -3.6 ± 0.6
CN(C)C(=O)/C=C/C(O)C(=O)O>>CN(C)C(=O)C/C=C\O.O=C=O  46.9 ± 0.8  -9.2 ± 0.8
O=C(/C=C/C(O)C(=O)O)CF>>O=C(CF)C/C=C/O.O=C=O  41.5 ± 0.8  -5.8 ± 0.8
C=CC(F)(OC=O)C(=O)Cl>>C/C=C(/F)C(=O)Cl.O=C=O  52.9 ± 0.7  -21.8 ± 0.7
NC1(C(=O)O)CCCC1>>NC1CCCC1.O=C=O  77.3 ± 0.6  -1.8 ± 0.6
C=CC(F)(OC=O)C(=O)Cl>>C=C/C(F)=C(\O)Cl.O=C=O  66.0 ± 0.7  -4.8 ± 0.7
O=C(O)C(=O)/C=C/C(O)F>>O=C=CCC(O)F.O=C=O  57.2 ± 0.7  -10.1 ± 0.7
C=CC(F)(OC=O)C(=O)Cl>>C/C=C(\F)C(=O)Cl.O=C=O  53.8 ± 0.7  -24.5 ± 0.7
O=C(S)/C=C\C(O)C(=O)O>>O/C=C/C=C(\O)S.O=C=O  30.9 ± 0.7  7.8 ± 0.7
O=C(O)C(=O)/C=C/C(O)CCO>>O=C=CCC(O)CCO.O=C=O  61.6 ± 0.5  -4.7 ± 0.5
O=C(O)CC(=O)/C=C/CO>>C=C(O)/C=C/CO.O=C=O  26.0 ± 0.4  1.7 ± 0.4
O=C(/C=C/C(O)C(=O)O)CF>>O=C(/C=C/CO)CF.O=C=O  80.7 ± 0.8  -2.7 ± 0.8